Calculated reaction path (gas phase, electronic energies; from a machine-learned potential, ±0.8 kcal/mol)

C=N[C@@H](C=O)[C@@H](C=O)/N=C/C → C=N/C=C/OC(C)/N=C/C=O ([3,3] sigmatropic shift)

Start (Å)
C -2.043 -2.625 -0.650
N -1.628 -1.836 0.252
C -1.052 -0.580 -0.186
C -1.743 0.529 0.581
O -2.133 1.552 0.080
C 0.447 -0.559 0.190
C 1.144 -1.680 -0.556
O 1.565 -2.678 -0.034
N 1.025 0.687 -0.266
C 1.403 1.512 0.623
C 1.993 2.831 0.266
H -2.475 -3.573 -0.356
H -1.986 -2.393 -1.716
H -1.159 -0.388 -1.260
H -1.861 0.326 1.660
H 0.551 -0.739 1.266
H 1.242 -1.505 -1.642
H 1.298 1.282 1.689
H 2.969 2.950 0.738
H 1.355 3.634 0.637
H 2.092 2.919 -0.812

Saddle point (Å), 32.8 kcal/mol above the start
C -1.776 -2.822 -0.489
N -1.744 -1.840 0.327
C -1.271 -0.625 -0.160
C -1.332 0.478 0.689
O -0.911 1.630 0.354
C 0.995 -0.571 0.223
C 1.241 -1.710 -0.686
O 1.144 -2.869 -0.350
N 1.283 0.633 -0.242
C 0.983 1.650 0.569
C 1.289 3.037 0.135
H -2.126 -3.784 -0.136
H -1.468 -2.739 -1.532
H -1.109 -0.475 -1.225
H -1.620 0.277 1.726
H 0.880 -0.802 1.282
H 1.503 -1.411 -1.714
H 0.921 1.472 1.643
H 2.329 3.266 0.372
H 0.650 3.745 0.656
H 1.143 3.125 -0.938

Product (Å), 10.3 kcal/mol from the start
C -3.964 -1.940 -0.804
N -2.916 -1.617 -0.152
C -2.238 -0.470 -0.563
C -1.148 -0.097 0.112
O -0.471 1.035 -0.207
C 2.361 -0.509 0.691
C 3.342 -1.489 0.152
O 4.027 -2.176 0.871
N 1.706 0.204 -0.130
C 0.779 1.173 0.432
C 1.276 2.568 0.148
H -4.512 -2.827 -0.510
H -4.337 -1.358 -1.650
H -2.596 0.107 -1.413
H -0.788 -0.678 0.954
H 2.259 -0.456 1.780
H 3.395 -1.532 -0.945
H 0.648 1.009 1.512
H 2.248 2.722 0.611
H 0.570 3.294 0.543
H 1.367 2.702 -0.927

Bond lengths, start to saddle to product (Å; atoms in order): C3–C6 1.55, 2.30, 4.77; O5–C10 3.58, 1.91, 1.41